Isomers by computed energy, eV (gas phase, no zero-point energy; best shapes found; ±0.03 eV)

isomer,energy
N=C=NCC=O,0.00
[C-]#[N+]NCC=O,1.77
O=CCN1C=N1,2.46
C=CON1C=N1,3.93

isomer,energy
O=CC1=CC=C(S)CC1,0.00
O/C=C1\C=CC(=S)CC1,0.21
O=CC12CCC(S)=C1C2,2.15
O/C=C1\C=C=C(S)CC1,2.19
C#CC(=S)CC/C=C/O,2.20
OCC12C=C1C(=S)CC2,2.86

isomer,energy
N=CCOC(F)CO,0.00
FC1CONCCO1,1.36
C=CNOCC(O)F,1.50
O=CCONCCF,1.59
OCCNO/C=C/F,2.08
C=C(F)OCC[NH2+][O-],2.59

isomer,energy
COC(=O)[C@@](C)(Cl)[C@@H]1N[C@H]1C,0.00
COC(OC)=C(Cl)/C=C(/C)N,0.94
COC(OC)/C(Cl)=C\C(C)=N,1.02
C=CC(N)C(Cl)=C(OC)OC,1.43
COC(OC)=C(Cl)[C@@H]1N[C@H]1C,1.76
C/C=[NH+]\[CH-]C(Cl)=C(OC)OC,2.31
C/C=[NH+]/[CH-]C(Cl)=C(OC)OC,2.48

isomer,energy
CC1=C(OC#N)[C@@H](O)C[C@H]1Cl,0.00
C/C(=C(/C=O)OC#N)C(C)Cl,0.52
C/C(Cl)=C(C)\C(=C/O)OC#N,0.74
C[C@@]1(/C(=C\O)OC#N)C[C@@H]1Cl,1.30
CO/C=C(OC#N)\C(C)=C/Cl,1.44

isomer,energy
COC(=O)/C=C/Cl,0.00
C=C(Cl)C(=O)OC,0.11
COC1(O)C=C1Cl,2.59